[1,3] hydrogen shift: 6 computed examples (gas phase, electronic energies; closed-shell steps only; machine-learned potential)

barrier in kcal/mol
O=C(CO)C(O)CCO | OCC/C(O)=C(\O)CO | 79.4 ± 0.4
CC(=O)C/C(F)=[O+]/C(C)(C)C | CC(=[OH+])/C=C(/F)OC(C)(C)C | 74.2 ± 0.8
C[C@H]1ON=C(CN)[C@H]1N | C[C@H]1ON/C(=C/N)[C@H]1N | 72.8 ± 0.6
C=C(N)C(C=N)(CF)[SiH2]CC | CC[SiH2]C(C=N)(CF)C(C)=N | 64.5 ± 0.8
CCN(C)C1=C(N)N1 | CCN(C)C1=NC1N | 58.5 ± 0.6
C/N=C1\CC(=O)C[SiH2]1 | C/N=C1\CC(O)=C[SiH2]1 | 65.7 ± 0.6